Easiest reactions found, calculated (gas phase, no zero-point energy; reactants and products apart; closed-shell steps only; machine-learned potential)

reactant: C=P(C)(C)C.N#CCc1ccccc1
product: C=P(C)(C)CC(=N)Cc1ccccc1
barrier: 69 ± 4 kJ/mol
reaction energy: -41 ± 4 kJ/mol


reactant: N#CCC(F)(F)F.O
product: N=C(O)CC(F)(F)F
barrier: 230 ± 2 kJ/mol
reaction energy: -48 ± 2 kJ/mol

reactant: N#CCC(F)(F)F.O
product: F.N#CCC(O)(F)F
barrier: 345 ± 3 kJ/mol
reaction energy: -12 ± 2 kJ/mol

reactant: N#CCC(F)(F)F.O
product: O/N=C/CC(F)(F)F
barrier: 381 ± 2 kJ/mol
reaction energy: 117 ± 2 kJ/mol


reactant: C/C=C(\O)[Si]1(F)CO1
product: C/C=C(\O)C[Si](=O)F
barrier: 209 ± 2 kJ/mol
reaction energy: -83 ± 2 kJ/mol

reactant: C/C=C(\O)[Si]1(F)CO1
product: C/C=C(\O)[SiH](F)C=O
barrier: 253 ± 2 kJ/mol
reaction energy: 47 ± 2 kJ/mol

reactant: C/C=C(\O)[Si]1(F)CO1
product: CCC(=O)[Si]1(F)CO1
barrier: 298 ± 2 kJ/mol
reaction energy: -3 ± 2 kJ/mol

reactant: C/C=C(\O)[Si]1(F)CO1
product: OC[Si](O)(F)C1=CC1
barrier: 321 ± 2 kJ/mol
reaction energy: 5 ± 2 kJ/mol


reactant: C#C[C@H]1C(=S)C(=O)[C@H]1C
product: C=C=CC(=S)C(=O)C=C
barrier: 186 ± 3 kJ/mol
reaction energy: -32 ± 3 kJ/mol

reactant: C#C[C@H]1C(=S)C(=O)[C@H]1C
product: CC1C(=O)C2=C1C=CS2
barrier: 204 ± 3 kJ/mol
reaction energy: -182 ± 3 kJ/mol

reactant: C#C[C@H]1C(=S)C(=O)[C@H]1C
product: CC1C=C=COC1=C=S
barrier: 217 ± 3 kJ/mol
reaction energy: 124 ± 3 kJ/mol

reactant: C#C[C@H]1C(=S)C(=O)[C@H]1C
product: C#CC(C=C)C(=S)C=O
barrier: 242 ± 3 kJ/mol
reaction energy: 17 ± 3 kJ/mol

reactant: C#C[C@H]1C(=S)C(=O)[C@H]1C
product: C#C[C@H]1[C@H]2S[C@]1(C)C2=O
barrier: 277 ± 4 kJ/mol
reaction energy: 53 ± 3 kJ/mol


reactant: [BH3-]N(C#[O+])Cc1cccs1
product: BN(C=O)Cc1cccs1
barrier: 43 ± 3 kJ/mol
reaction energy: -154 ± 3 kJ/mol

reactant: [BH3-]N(C#[O+])Cc1cccs1
product: [BH3-]N(C#[O+])/C=C1\C=CCS1
barrier: 400 ± 3 kJ/mol
reaction energy: 74 ± 3 kJ/mol

reactant: [BH3-]N(C#[O+])Cc1cccs1
product: [BH3-]N(C#[O+])/C=C1/CC=CS1
barrier: 466 ± 3 kJ/mol
reaction energy: 82 ± 3 kJ/mol


reactant: N#CCN.NO
product: N=C(CN)NO
barrier: 204 ± 2 kJ/mol
reaction energy: -57 ± 2 kJ/mol

reactant: N#CCN.NO
product: N=C(CN)ON
barrier: 223 ± 2 kJ/mol
reaction energy: -54 ± 2 kJ/mol


reactant: CC1(C(=N)O)CCCC1
product: CC1(C(N)=O)CCCC1
barrier: 144 ± 3 kJ/mol
reaction energy: -45 ± 3 kJ/mol

reactant: CC1(C(=N)O)CCCC1
product: CC1(C#N)CCCC1.O
barrier: 262 ± 3 kJ/mol
reaction energy: 31 ± 3 kJ/mol

reactant: CC1(C(=N)O)CCCC1
product: CC1CCCC1.N=C=O
barrier: 352 ± 3 kJ/mol
reaction energy: 26 ± 3 kJ/mol

reactant: CC1(C(=N)O)CCCC1
product: CC1CCCC1.N#CO
barrier: 439 ± 3 kJ/mol
reaction energy: 129 ± 3 kJ/mol

reactant: CC1(C(=N)O)CCCC1
product: CC1(O)CCCCC1=N
barrier: 516 ± 3 kJ/mol
reaction energy: 10 ± 3 kJ/mol


reactant: C[C@H]1CO[C@@H](N)[C@@H]1Cl
product: C[C@H]1CO[C@H](Cl)[C@H]1N
barrier: 212 ± 2 kJ/mol
reaction energy: 8 ± 2 kJ/mol

reactant: C[C@H]1CO[C@@H](N)[C@@H]1Cl
product: C[C@@H](CO)[C@@H](Cl)C=N
barrier: 231 ± 2 kJ/mol
reaction energy: 45 ± 2 kJ/mol

reactant: C[C@H]1CO[C@@H](N)[C@@H]1Cl
product: CC1=CC(N)OC1.Cl
barrier: 243 ± 2 kJ/mol
reaction energy: 63 ± 2 kJ/mol

reactant: C[C@H]1CO[C@@H](N)[C@@H]1Cl
product: CC1C=C(N)OC1.Cl
barrier: 255 ± 2 kJ/mol
reaction energy: 58 ± 2 kJ/mol

reactant: C[C@H]1CO[C@@H](N)[C@@H]1Cl
product: CC(CO)/C(Cl)=C/N
barrier: 284 ± 2 kJ/mol
reaction energy: 34 ± 2 kJ/mol

reactant: C[C@H]1CO[C@@H](N)[C@@H]1Cl
product: CC1COC=C1Cl.N
barrier: 292 ± 2 kJ/mol
reaction energy: 87 ± 2 kJ/mol

reactant: C[C@H]1CO[C@@H](N)[C@@H]1Cl
product: C[C@H]1[C@H](Cl)CO[C@H]1N
barrier: 296 ± 2 kJ/mol
reaction energy: -1 ± 2 kJ/mol

reactant: C[C@H]1CO[C@@H](N)[C@@H]1Cl
product: C=C(C)[C@@H](Cl)[C@H](N)O
barrier: 356 ± 2 kJ/mol
reaction energy: 27 ± 2 kJ/mol